Calculated barriers (gas phase, no zero-point energy; closed-shell steps only)

**CC(C)CBr**

| product | barrier (kcal/mol) |
|---|---|
| Br.C=C(C)C | 56.5 ± 0.4 |
| CC(C)(C)Br | 59.9 ± 0.3 |
| CCC(C)Br | 68.1 ± 0.4 |
| C=CC.CBr | 93.5 ± 2.0 |

**C=CCCBr**

| product | barrier (kcal/mol) |
|---|---|
| Br.C=CC=C | 56.5 ± 0.4 |
| C/C=C\CBr | 66.1 ± 0.3 |
| C=CC(C)Br | 66.4 ± 0.4 |
| BrCC1CC1 | 66.6 ± 2.0 |
| C=C.C=CBr | 80.2 ± 0.4 |
| C/C=C/CBr | 81.7 ± 0.4 |